Isomers by computed energy, kcal/mol (gas phase, electronic energies; best shapes found; from a machine-learned potential)

C=CC(=S)C=C=O  0
C=C1C(=O)CC1=S  7 ± 1
C=C1C(=O)C=C1S  7 ± 1
C=C1C(=S)C=C1O  13 ± 1
C=C([O-])C(=C)C#[S+]  51 ± 2
S=C1CC2=C1CO2  70 ± 1

BCC(SC)C(C)(C)C  0
BCC(C)(C)C(C)SC  1 ± 1
BC(CSC)C(C)(C)C  5 ± 1
[BH2-]=CC([SH+]C)C(C)(C)C  46 ± 1